Calculated reaction energies (gas phase, electronic energies; reactants and products apart; closed-shell steps only; from a machine-learned potential)

**C=C/N=C(/C)F.CC1C=NC=N1**
→ CC1=N[C@H]([C@@H](C)/N=C(/C)F)N=C1: energy change -123 ± 4 kJ/mol
→ C/C(F)=N/[C@H]1CN2C=N[C@@H]1[C@@H]2C: energy change -48 ± 4 kJ/mol
→ C/C=N/[C@](C)(F)C1=NC=N[C@H]1C: energy change -97 ± 4 kJ/mol
→ C[C@H]1C=NC(C/C=N/[C@H](C)F)=N1: energy change -95 ± 4 kJ/mol

---

**CC1CC(F)(F)CCN1C**
→ CC1CC(F)=CCN1C.F: energy change 103 ± 3 kJ/mol
→ CC1C=C(F)CCN1C.F: energy change 102 ± 3 kJ/mol
→ CCCC(F)(F)C/C=N\C: energy change 65 ± 3 kJ/mol
→ C.CN1C=CC(F)(F)CC1: energy change 75 ± 3 kJ/mol
→ C=NC(C)CC(F)(F)CC: energy change 55 ± 3 kJ/mol
→ CN1CCCC(F)(F)CC1: energy change 30 ± 3 kJ/mol

---

**C=C([C@H](N)CC)[C@](C)(F)CO**
→ C=C(/C(C)=C/O)C(N)CC.F: energy change 52 ± 3 kJ/mol
→ CC[C@H]1N[C@]1(C)[C@](C)(F)CO: energy change 40 ± 3 kJ/mol
→ C=C([C@H](C)F)[C@H](N)CC.C=O: energy change 107 ± 3 kJ/mol
→ C=CC(C)(F)CO.CCC=N: energy change 87 ± 3 kJ/mol
→ C[C@@](F)(CO)[C@H]1CCC[C@H]1N: energy change -52 ± 3 kJ/mol

---

**CN1NC[C@]2(C)C[C@]12C**
→ C=C1CC1(C)CNNC: energy change 119 ± 3 kJ/mol
→ C=N[C@@]1(C)C[C@@]1(C)CN: energy change -36 ± 3 kJ/mol
→ C/N=N/C[C@]1(C)C[C@H]1C: energy change 19 ± 3 kJ/mol
→ CC1=CNN(C)C(C)C1: energy change -43 ± 3 kJ/mol
→ C=NN(C)[C@@]1(C)C[C@@H]1C: energy change 40 ± 3 kJ/mol

---

**CNN(P)CC(C)C**
→ C[NH2+]N([PH-])CC(C)C: energy change 160 ± 2 kJ/mol
→ CN[PH2]=NCC(C)C: energy change -75 ± 2 kJ/mol
→ CC(C)/C=N/P.CN: energy change -21 ± 2 kJ/mol
→ C=N.CC(C)CNP: energy change -18 ± 2 kJ/mol

---

**NC1=C=CCNC1=C=O**
→ N=C1C=CCNC1=C=O: energy change -173 ± 3 kJ/mol

---

**N=CC1(S)CCC=CNC1=O**
→ N[C@H]1S[C@]12CCC=CN=C2O: energy change 42 ± 3 kJ/mol
→ N=C[C@]12CC[C@H](CNC1=O)S2: energy change -68 ± 3 kJ/mol
→ O[C@]12N=C[C@@]1(S)CCC=CN2: energy change 114 ± 3 kJ/mol

---

**C=NC(C)C1(Br)CC1**
→ C=NC(C)C(=C)CBr: energy change -30 ± 2 kJ/mol
→ Br.C=NC(C)=C1CC1: energy change 115 ± 3 kJ/mol
→ Br.C=NC(C)C1=CC1: energy change 190 ± 2 kJ/mol
→ C=NC(C)/C(Br)=C\C: energy change -20 ± 2 kJ/mol
→ C=C[C@H](Br)[C@H](C)N=C: energy change -23 ± 2 kJ/mol
→ BrC1=CC1.C/C=N/C: energy change 212 ± 2 kJ/mol
→ C=N/C(C)=C(\Br)CC: energy change -34 ± 2 kJ/mol

---

**N[C@H]1S[C@@H]1O.OC1=NNC1**
→ N[C@H]1S[C@@H]1O.O=C1CNN1: energy change -53 ± 3 kJ/mol

---

**NOCN(CO)C(=O)O**
→ NOCNCO.O=C=O: energy change 28 ± 3 kJ/mol
→ C=O.NOCN=C(O)O: energy change 142 ± 3 kJ/mol
→ C=O.NOCNC(=O)O: energy change 68 ± 3 kJ/mol
→ NOCN1COC1=O.O: energy change 110 ± 3 kJ/mol

---

**C=COC#C/C=C/C**
→ C/C=C/C1=[C-][O+]=CC1: energy change 77 ± 1 kJ/mol
→ C#C.C/C=C/C=C=O: energy change 3 ± 1 kJ/mol
→ CC=C=C=C1OC1C: energy change 39 ± 2 kJ/mol
→ C=CC=C=COC=C: energy change -22 ± 1 kJ/mol

---

**CCOC(C)/C(CC)=C(/N)O**
→ C/C=C(\CC)C(N)=O.CCO: energy change -29 ± 3 kJ/mol
→ CCOC(C)C(=C=O)CC.N: energy change 65 ± 3 kJ/mol
→ C.CCO/C=C(\CC)C(N)=O: energy change -27 ± 3 kJ/mol
→ CCOC(C)C(=C=N)CC.O: energy change 102 ± 3 kJ/mol
→ C.C=C(C(=N)O)C(C)OCC: energy change 33 ± 3 kJ/mol
→ C=C.CC/C(=C(\N)O)C(C)O: energy change 84 ± 3 kJ/mol
→ C=COCC.CC/C=C(\N)O: energy change 100 ± 3 kJ/mol